Computed activation energies (gas phase, electronic energies; relative to separate molecules; machine-learned potential, ±0.8 kcal/mol)

# C=C1OC1=C=O.C[C@H]1OC[C@H]1S
* C=C1O[C@@H]1C(=O)S[C@@H]1CO[C@@H]1C, barrier 20.9 kcal/mol  (addition)
* C=C(OC#C[O-])[O+]1C[C@@H](S)[C@H]1C, barrier 44.8 kcal/mol